Calculated start, saddle point and product (gas phase, electronic energies; ±1.8 kJ/mol)

CS/C=C\C=N → C=[S+][CH-]/C=C\N ([1,6] hydrogen shift)

13
reactant, positions in Å
C 1.56 0.11 -0.20
C 1.15 -0.21 1.03
C -0.17 -0.69 1.46
N -0.95 -1.46 0.80
S 0.69 0.34 -1.70
C -0.97 0.83 -1.21
H 2.62 0.31 -0.35
H 1.89 -0.15 1.82
H -0.49 -0.41 2.46
H -0.53 -1.69 -0.10
H -1.38 1.33 -2.08
H -0.92 1.52 -0.38
H -1.60 -0.01 -0.94

13
transition state, 153 kJ/mol above the reactant
C 1.57 0.03 -0.28
C 1.13 -0.12 1.03
C -0.16 -0.52 1.36
N -0.99 -1.13 0.47
S 0.67 0.42 -1.66
C -0.92 0.80 -1.18
H 2.63 0.05 -0.50
H 1.84 0.05 1.82
H -0.55 -0.34 2.36
H -0.40 -1.59 -0.22
H -1.51 1.10 -2.04
H -1.00 1.42 -0.29
H -1.42 -0.36 -0.27

13
product, 101 kJ/mol relative to the reactant
C 1.67 -0.09 -0.25
C 1.08 -0.06 1.05
C -0.20 -0.42 1.38
N -1.11 -1.00 0.54
S 1.01 0.27 -1.72
C -0.53 0.87 -1.59
H 2.74 -0.26 -0.34
H 1.73 0.19 1.88
H -0.50 -0.34 2.41
H -1.06 -0.77 -0.45
H -0.98 1.12 -2.53
H -0.88 1.31 -0.67
H -2.06 -1.02 0.89

Bond lengths, start to saddle to product (Å; atoms in order): C6–H13 1.09, 1.56, 3.47; N4–H13 2.35, 1.15, 1.01